Reactions found by calculation (electronic energies, gas phase; products apart; closed-shell steps only; machine-learned potential, ±3 kJ/mol)

FC(F)(F)C[C:2](C[OH:1])=[O:3]>>FC(F)(F)C[C:2]1([OH:3])C[O:1]1
broken O1-H4; formed O1-C2, O3-H4
barrier 246 kJ/mol, reaction energy 77 kJ/mol

O=[C:1](CO)[CH2:2][C:3](F)(F)[F:4]>>F[C:3](F)=[CH2:2].O=[C:1](CO)[F:4]
broken C1-C2, C3-F4; formed C1-F4
barrier 285 kJ/mol, reaction energy 114 kJ/mol

O[CH2:1]C(CC(F)(F)F)=[O:2]>>O/[CH:1]=C(\CC(F)(F)F)[OH:2]
broken C1-H3; formed O2-H3
barrier 296 kJ/mol, reaction energy 44 kJ/mol

O=C(CO)[CH2:1][C:2](F)(F)[F:3]>>O=C(CO)[CH:1]=[C:2](F)F.[FH:3]
broken C1-H4, C2-F3; formed F3-H4
barrier 297 kJ/mol, reaction energy 116 kJ/mol

OCC(=[O:1])[CH2:2]C(F)(F)F>>OC/C([OH:1])=[CH:2]/C(F)(F)F
broken C2-H3; formed O1-H3
barrier 302 kJ/mol, reaction energy 40 kJ/mol

O=[C:3](CC(F)(F)F)[CH2:1][OH:2]>>O=[CH:3]CC(F)(F)F.[CH2:1]=[O:2]
broken C1-C3, O2-H4; formed C3-H4
barrier 436 kJ/mol, reaction energy 107 kJ/mol